Computed reactions and their energies (electronic energies, gas phase; products apart; closed-shell steps only; from a machine-learned potential, ±0.2 kcal/mol)

Reactions of O=C(O)CO
- OC1(O)CO1: ΔE = 33.4 kcal/mol
- C=O.O.[C-]#[O+]: ΔE = 33.6 kcal/mol
- OC=C(O)O: ΔE = 26.8 kcal/mol
- CO.O=C=O: ΔE = -2.5 kcal/mol